Computed reactions and barriers (gas phase, no zero-point energy; relative to separate molecules; machine-learned potential, ±0.5 kcal/mol)

reactant: C=CC(=O)C[C:1]#C[CH3:2].O[CH:4]=[CH2:3]
product: C=CC(=O)C[C:1](=C=[CH2:2])[CH2:3][CH2:4]O
bonds: broken C2-H5; formed C1-C3, H5-C4
barrier: 35.5 kcal/mol
reaction energy: -20.6 kcal/mol

reactant: C=[CH:3]O.CC#CCC(C=[CH2:1])=[O:2]
product: C=[C:3](O)[CH2:1]/C=C(/CC#CC)[OH:2]
bonds: broken C3-H4; formed C1-C3, O2-H4
barrier: 44.1 kcal/mol
reaction energy: -20.0 kcal/mol

reactant: C=C[OH:3].CC#CCC(=O)[CH:2]=[CH2:1]
product: C=C[O:3][CH:2](C(=O)CC#CC)[CH3:1]
bonds: broken O3-H4; formed C1-H4, C2-O3
barrier: 54.0 kcal/mol
reaction energy: -16.8 kcal/mol